Isomers, calculated energies in kcal/mol (gas phase, electronic energies; best shapes found; ±0.7 kcal/mol)

C#C/C(CC(C)S)=C(/C)Cl  0.0
C[C@@H]1CC([C@H](C)Cl)=C=CS1  1.7
C#C[C@]1([C@@H](C)Cl)C[C@H](S)C1  5.6